[1,3] hydrogen shift: 15 computed examples (gas phase, electronic energies; closed-shell steps only; ±0.6 kcal/mol)

(barrier, reaction energy; kcal/mol)
CC(O)=C=C1CCN1N | CC(=O)/C=C1/CCN1N | 39 | -30
NC#CNCS | NC#C[NH2+]C[S-] | 39 | 33
N/C(O)=C(/[SiH3])C(O)F | NC(=O)[C@@H]([SiH3])[C@@H](O)F | 40 | -19
CCCC(O)/C=C(/N)S | CCCC(O)CC(N)=S | 45 | -18
C/C([O-])=C\C(=O)CCl | C/C([O-])=C\C(O)=C\Cl | 47 | 19
CN/C(N)=C\P(C)C | CNC(=N)CP(C)C | 53 | -8
C[BH-](Cl)C(N)=[NH2+] | C[BH-](Cl)C(=N)[NH3+] | 54 | 26
C=C(N)OCC(C)C | CC(=N)OCC(C)C | 59 | -12
CN/C=C/C(N)C#N | C/N=C/CC(N)C#N | 62 | -4
CONC(CO)C(N)=S | CON/C(CO)=C(\N)S | 65 | 19
C=CC(C)/C=N/CO | C=C/C(C)=C/NCO | 67 | -5
C=CN/C(C)=N/C(C)N | C/C=N/C(C)=N/C(C)N | 68 | 0
[BH3-]/[O+]=C(/C)C1=CC1 | [BH3-][OH+]C(=C)C1=CC1 | 71 | 15
CO[SiH2]/C(=C\Cl)OCS | CO[SiH2]/C(=[C-]\Cl)[OH+]CS | 72 | 69
C=C=C(N)C[C@@](C)(Cl)[C@@H](C)O | C=[C-]/C([NH3+])=C/[C@@](C)(Cl)[C@@H](C)O | 74 | 60